Calculated reactions, lowest barriers found (electronic energies, gas phase; relative to the pair in contact; products in contact; closed-shell steps only; from a machine-learned potential, ±0.6 kcal/mol)

Reactions of N=CCOc1ccccc1.[F-]
1. F.[NH-]/C=C/Oc1ccccc1; barrier 2 kcal/mol; ΔE = +2 kcal/mol  (hydrogen transfer between molecules)
2. N/C=C/Oc1ccccc1.[F-]; barrier 8 kcal/mol; ΔE = -9 kcal/mol  (hydrogen shift, carried by another molecule)
3. N=CCF.[O-]c1ccccc1; barrier 15 kcal/mol; ΔE = -8 kcal/mol  (substitution at carbon)
4. Fc1ccccc1.N=CC[O-]; barrier 27 kcal/mol; ΔE = +16 kcal/mol  (substitution at carbon)
5. FC1CN1.[O-]c1ccccc1; barrier 53 kcal/mol; ΔE = -2 kcal/mol


Reactions of N=CCc1ccco1.[Cl-]
1. N=CCl.[CH2-]c1ccco1; barrier 63 kcal/mol; ΔE = +56 kcal/mol  (substitution at carbon)
2. N=CCCl.[c-]1ccco1; barrier 72 kcal/mol; ΔE = +70 kcal/mol  (substitution at carbon)


Reactions of CC(=N)CF.[CH2-]C#N
1. C=C([NH-])CF.CC#N; barrier 11 kcal/mol; ΔE = -4 kcal/mol  (hydrogen transfer between molecules)
2. C/C([NH-])=C\F.CC#N; barrier 15 kcal/mol; ΔE = +2 kcal/mol  (hydrogen transfer between molecules)
3. C=C(C)NCC#N.[F-]; barrier 31 kcal/mol; ΔE = -6 kcal/mol


Reactions of N=CCC(=O)O.[Br-]
1. NC(Br)CC(=O)[O-]; barrier 33 kcal/mol; ΔE = +20 kcal/mol  (addition)
2. C=C([O-])O.N=CBr; barrier 70 kcal/mol; ΔE = +64 kcal/mol  (substitution at carbon)
3. [Br-].[NH2+]=CCC(=O)[O-]; barrier 75 kcal/mol; ΔE = +16 kcal/mol
4. N=CCBr.O=[C-]O; barrier 83 kcal/mol; ΔE = +78 kcal/mol  (substitution at carbon)